Loss of hydrogen fluoride: 6 computed examples (gas phase, no zero-point energy; products apart; closed-shell steps only; ±0.6 kcal/mol)

barrier, reaction energy in kcal/mol
C=C[C@](O)(F)[C@H](C)C(C)=N>>C=CC(=O)C(C)C(C)=N.F  32.7  11.8
CC(C)C#CC(O)F>>CC(C)=C=C=CO.F  64.2  20.8
C=C[C@H](C)[C@H](O)F>>C=C/C(C)=C\O.F  55.9  15.5
CC/C(CN)=C(\C)F>>C=C=C(CC)CN.F  70.9  26.8
C/C=C(\CF)N(C)C>>C=CC(=C)N(C)C.F  66.4  9.2
CO[C@]1(F)C[C@@H]2C(O)=C2O1>>COC1=CC2C(O)=C2O1.F  52.5  22.1